Calculated reactions (electronic energies, gas phase; products apart; closed-shell steps only)

C#Cc1[cH:1][cH:2][c:3](OC)[o:4]1 → C#CC([CH2:1][C:2]#[C:3]OC)=[O:4] (rearrangement): broken C2-H5, C3-O4; formed C1-H5; barrier 87.2 ± 0.4 kcal/mol, ΔE = +43.9 ± 0.4 kcal/mol

C#C[c:4]1[cH:1][cH:2]c(OC)[o:3]1 → C#C[C:4]#[C:1][CH2:2]C(OC)=[O:3] (rearrangement): broken C1-H5, O3-C4; formed C2-H5; barrier 87.9 ± 0.4 kcal/mol, ΔE = +9.0 ± 0.4 kcal/mol

O=C(OO)c1ccc(S(=O)([CH3:1])=[O:2])o1 → O=C(OO)c1ccc(S(=O)(=[CH2:1])[OH:2])o1 ([1,3] hydrogen shift): broken C1-H3; formed O2-H3; barrier 63.7 ± 0.9 kcal/mol, ΔE = +46.0 ± 0.9 kcal/mol

CS(=O)([c:3]1c[cH:1]c(C(=O)OO)[o:2]1)=[O:4] → CS1(=O)=[C:3]=C[CH:1](C(C(=O)OO)=[O:2])[O:4]1 ([3,3] sigmatropic shift): broken O2-C3; formed C1-O4; barrier 101.1 ± 2.2 kcal/mol, ΔE = +65.2 ± 0.9 kcal/mol

[N-]=[N+:4]=[N:3][c:1]1ccc(C2CC2)[o:2]1 → C(=C/[C:1]#[N:3])/C(C1CC1)=[O:2].N#[N:4] (loss of nitrogen): broken C1-O2, N3-N4; barrier 26.0 ± 0.8 kcal/mol, ΔE = -52.9 ± 0.8 kcal/mol

c1c(C2CC2)oc(N=[N+]=[N-:2])[cH:1]1 → C1=C(C2CC2)OC2=NN=[N:2][CH:1]12 (ring closure (ring of 5)): formed C1-N2; barrier 38.4 ± 0.8 kcal/mol, ΔE = +20.1 ± 0.8 kcal/mol

Fc1ccc(-c2c[cH:1]c([CH:2]3[CH2:3][O:4]3)o2)cc1 → Fc1ccc(C2=C[CH2:1]/C(=[CH:2]\[CH:3]=[O:4])O2)cc1 (rearrangement): broken C2-O4, C3-H5; formed C1-H5; barrier 71.7 ± 2.3 kcal/mol, ΔE = -14.2 ± 1.1 kcal/mol